Partners for CS(=O)(=O)Cl: lowest calculated barriers found (gas phase, electronic energies; relative to the pair in contact; products in contact; ±2 kJ/mol)

| partner | products | barrier (kJ/mol) | reaction energy (kJ/mol) |
|---|---|---|---|
| cyanide | C#N.C=S(=O)([O-])Cl | 24 | -8 |
| dihydrogen phosphate | CS(=O)(=O)OP(=O)(O)O.[Cl-] | 36 | -84 |
| cyanomethanide | CCC#N.O=S([O-])Cl | 41 | -271 |
| chloride | CCl.O=S([O-])Cl | 70 | -45 |
| tert-butyl cation | CC(C)C[O+]=S(C)(=O)Cl | 83 | 24 |
| protonated formaldehyde | C=[O+]S(C)(=O)=O.Cl | 99 | 28 |